[1,3] hydrogen shift: 15 computed examples (gas phase, electronic energies; closed-shell steps only; ±0.5 kcal/mol)

(barrier, reaction energy; kcal/mol)
- O=C(S)C1CNC1 → OC(S)=C1CNC1: 73.1, +19.2
- N=C1C(=O)PCC=C1F → N=C1C(F)=CCP=C1O: 50.0, -6.5
- C=C(O)/C(=C(/C)NC)C(O)S → CN/C(C)=C(\C(C)=O)C(O)S: 45.2, -19.2
- N=C(N)C(O)Br → NC(N)=C(O)Br: 63.1, +13.8
- N#CCC(=N)N → N#C[CH-]C(=N)[NH3+]: 66.6, +34.1
- CNCC(C)(Cl)/C=C/O → CNCC(C)(Cl)CC=O: 62.8, -6.7
- N=C(N)CB(O)O → NC(N)=CB(O)O: 60.2, +5.1
- C[CH+]CC(N)=O → C/C=C/C(=[NH2+])O: 14.6, -40.1
- C=C=C(C)N[SiH](C)C → C=C/C(C)=N/[SiH](C)C: 51.6, -14.1
- C=C1C(=N)C1N=O → C=C1C(=N)/C1=N\O: 54.7, -6.2
- C=C(O)CBCCl → CC(=O)CBCCl: 56.3, -14.3
- C=CCCC(=N)N → C=CCC=C(N)N: 81.7, +8.2
- CC1=NC(C=N)N(C)P1C → C=C1NC(C=N)N(C)P1C: 73.4, +8.9
- CC/C=C(\N)C(C)SC → CCCC(=N)C(C)SC: 70.2, -1.1
- C=CC(C)/N=C(/C)Br → C=CC(C)NC(=C)Br: 74.2, +13.1